Calculated relative energies of isomers, kcal/mol (electronic energies, gas phase; best shapes found; ±0.5 kcal/mol)

FC1(F)C=CCN1 < FC1=CCNC1F < F/C=C/C/N=C/F < F[C@@H]1N2CC[C@]12F
0, 13, 25, 45

NC1COC[SiH2]1 ≈ C=C(N)[SiH2]CO < NC1C[OH+]C[SiH-]1
0, 0, 55